Calculated barriers (electronic energies, gas phase; machine-learned potential)

reaction, barrier (kcal/mol)
C=CC/C=C/C([SiH3])OC=C>>C=CCC(/C=C/[SiH3])CC=O,26.6 ± 0.7
C=CC/C=C/C([SiH3])OC=C>>C=CCC(/C=C\[SiH3])CC=O,31.2 ± 0.7
C=CC/C=C/C([SiH3])OC=C>>C=CCC=C=C[SiH3].CC=O,50.3 ± 0.7
C=CC/C=C/C([SiH3])OC=C>>C=CC/C=C/[C-]([SiH3])/[O+]=C\C,53.2 ± 0.7
C=COC/C=C/OC(C)=O>>C=CC(CC=O)OC(C)=O,31.1 ± 0.4
C=COC(C=C)/C=C/CCl>>O=CCC/C=C/C=C/CCl,26.5 ± 0.7
C=COC(C=C)/C=C/CCl>>C=C/C=C/C(CCl)CC=O,27.1 ± 0.7
C=COC(C=C)/C=C/CCl>>C=C/C=C/CCCl.C=C=O,45.2 ± 0.7
C=COC(C=C)/C=C/CCl>>C=C=C/C=C/CCl.CC=O,52.5 ± 0.7
C=COC(C=C)/C=C/CCl>>C=C=CC(C=C)OC=C.Cl,67.6 ± 2.1
C=COC(C=C)/C=C/CCl>>C#CCCl.C=CO/C=C/C,71.9 ± 0.7